Isomers by computed energy, eV (electronic energies, gas phase; best shapes found)

isomer,energy
C/C1=C/NC(=O)/C=C(/C)CC1,0.00
C=C1CC(C)(C)[C@@H]2NC(=O)[C@H]12,0.00
C=C1CC(C)(C)[C@H]2C(=O)N[C@@H]12,0.02 ± 0.03
C=C(C)CC(N=C=O)C(=C)C,0.50 ± 0.03
C=C(C)[C@H]1C(=O)N[C@H]1C(=C)C,0.80 ± 0.03
C=C(C)C(=C=O)C(N)C(=C)C,1.37 ± 0.03
C=C(C)[C@H]1C(O)=N[C@H]1C(=C)C,1.49 ± 0.03
C=C(C)/C=[NH+]/C([O-])=C\C(=C)C,2.36 ± 0.03

isomer,energy
S=C1CCNC=N1,0.00
SC1=NC=NCC1,0.20 ± 0.02
SC1=CCNC=N1,0.32 ± 0.02
SC1=NCNC=C1,0.33 ± 0.02
[S-]C1=CCNC=[NH+]1,0.76 ± 0.02
C=C/C(S)=N\C=N,0.96 ± 0.02
SC1=CC=[NH+][CH-]N1,1.84 ± 0.02

isomer,energy
C/C(N)=C\S[Si](C)(C#N)C[SiH3],0.00
C[C@@](C#N)(C=S)[Si@](C)(N)C[SiH3],0.20 ± 0.03
C[C@](N)(C=S)[Si@@](C)(C#N)C[SiH3],0.89 ± 0.03
C[C@]([NH3+])([C-]=S)[Si@@](C)(C#N)C[SiH3],3.39 ± 0.04

isomer,energy
CCC(O)(F)/C(=N\S)OC,0.00
CC[C@@]1(F)OSN[C@H]1OC,0.33 ± 0.09
CC[C@](O)(F)[C@@H](N=S)OC,0.96 ± 0.09

isomer,energy
N/C=C(\CN)CCl,0.00
NCC(=CCl)CN,0.37 ± 0.02
C/N=C(/CN)CCl,0.37 ± 0.02
NCC1(CCl)CN1,0.68 ± 0.02
[CH2-]/[NH+]=C(/CN)CCl,1.48 ± 0.02
[CH2-]/[NH+]=C(\CN)CCl,1.56 ± 0.02

isomer,energy
O=C1NCC1O,0.00
OC1=NCC1O,0.70 ± 0.02
OC1=C(O)NC1,1.39 ± 0.02
[O-]C1C[NH+]=C1O,2.12 ± 0.02